Calculated reactions, lowest barriers found (gas phase, no zero-point energy; reactants and products apart; closed-shell steps only)

# C#CC/C(ON[SiH3])=C(/O)NC

| product | barrier (eV) | reaction energy (eV) | kind |
|---|---|---|---|
| C#CCC(=O)C(=O)NC.N[SiH3] | 0.43 ± 0.03 | -2.76 ± 0.03 |  |
| C=C1CC1(ON[SiH3])/C(O)=N\C | 2.07 ± 0.03 | -0.27 ± 0.03 |  |
| C#CCC(ON[SiH3])/C(O)=N/C | 2.46 ± 0.03 | -0.47 ± 0.03 | [1,3] hydrogen shift |

# C#CC(C)(N)N.CC(=O)P(O)O

| product | barrier (eV) | reaction energy (eV) | kind |
|---|---|---|---|
| C=C(O/C=C/C(C)(N)N)P(O)O | 1.78 ± 0.04 | -0.80 ± 0.04 | addition |
| CC(=O)P(O)O/C=C/C(C)(N)N | 2.22 ± 0.04 | -1.26 ± 0.04 | addition |

# CSS[C@H]1NC[C@@]1(C)F

| product | barrier (eV) | reaction energy (eV) | kind |
|---|---|---|---|
| CC1(F)C=NC1.CSS | 2.05 ± 0.03 | 1.10 ± 0.03 |  |
| C=N.CSS/C=C(/C)F | 2.58 ± 0.09 | 0.79 ± 0.03 | retro-[2+2] cycloaddition |
| CSNCC(C)(F)C=S | 2.64 ± 0.09 | 0.42 ± 0.03 |  |
| C=C1CNC1SSC.F | 2.84 ± 0.03 | 0.89 ± 0.03 | loss of hydrogen fluoride |
| CSSC1NC=C1C.F | 2.86 ± 0.03 | 0.78 ± 0.03 | loss of hydrogen fluoride |

# C[C@H]1C[C@]1(Br)C1(F)CC1

| product | barrier (eV) | reaction energy (eV) | kind |
|---|---|---|---|
| C=C(C)C(Br)C1(F)CC1 | 3.12 ± 0.03 | -0.33 ± 0.03 |  |
| C=C/C(F)=C(/Br)CCC | 3.19 ± 0.09 | -0.69 ± 0.03 |  |
| C/C=C\C(Br)C1(F)CC1 | 3.27 ± 0.03 | -0.28 ± 0.03 |  |
| C=C/C(F)=C(/Br)C(C)C | 3.32 ± 0.09 | -0.71 ± 0.03 |  |
| CC(CF)C(Br)=C1CC1 | 3.43 ± 0.03 | 0.09 ± 0.03 |  |

# C[C@H]1[C@@H](F)CO[C@@H]1S

| product | barrier (eV) | reaction energy (eV) | kind |
|---|---|---|---|
| C[C@H](C=S)[C@@H](F)CO | 1.64 ± 0.02 | 0.48 ± 0.02 |  |
| CC1=COCC1F.S | 2.37 ± 0.02 | 0.74 ± 0.02 | loss of hydrogen sulfide |
| C[C@H]1C=CO[C@@H]1S.F | 2.76 ± 0.02 | 0.51 ± 0.02 | loss of hydrogen fluoride |
| CCC(F)COC=S | 3.34 ± 0.02 | 0.22 ± 0.02 |  |
| C/C(=C\S)C(F)CO | 3.48 ± 0.02 | 0.36 ± 0.03 |  |

# NO[SiH2]CBr

| product | barrier (eV) | reaction energy (eV) | kind |
|---|---|---|---|
| N[SiH](O)CBr | 2.11 ± 0.02 | -3.28 ± 0.02 |  |
| N[SiH2]OCBr | 2.20 ± 0.09 | -2.34 ± 0.02 |  |
| C[SiH](Br)ON | 2.46 ± 0.02 | -1.79 ± 0.02 |  |
| ON[SiH2]CBr | 2.70 ± 0.02 | 0.55 ± 0.02 |  |
| BrC[SiH]1NO1.[H][H] | 2.98 ± 0.02 | 1.43 ± 0.02 | loss of hydrogen |
| N=O.[SiH3]CBr | 3.46 ± 0.02 | 2.68 ± 0.02 |  |
| CBr.N1O[SiH2]1 | 3.59 ± 0.02 | 1.32 ± 0.02 | loss of bromomethane |

# BrC#CC1CC1.N=C=C=CNN

| product | barrier (eV) | reaction energy (eV) | kind |
|---|---|---|---|
| N=C=C(/C=N/N)/C(=C/Br)C1CC1 | 1.05 ± 0.04 | -2.65 ± 0.04 | addition |
| N=C=CC(NN)C(Br)=C=C1CC1 | 1.58 ± 0.04 | -1.06 ± 0.04 | addition |

# CCOC1CC=C1F

| product | barrier (eV) | reaction energy (eV) | kind |
|---|---|---|---|
| C=C/C(F)=C/OCC | 1.25 ± 0.02 | -0.39 ± 0.02 | ring opening |
| CC=O.FC1=CCC1 | 2.20 ± 0.02 | 0.19 ± 0.02 | loss of acetaldehyde |

# CN[SiH](C)C1=NCC1

| product | barrier (eV) | reaction energy (eV) | kind |
|---|---|---|---|
| C=NC(=C)[SiH](C)NC | 1.52 ± 0.02 | -0.22 ± 0.02 | ring opening |
| C=C.CN[SiH](C)C#N | 2.15 ± 0.09 | -0.53 ± 0.02 | retro-[2+2] cycloaddition |
| CN/[Si](C)=[N+]1/[CH-]CC1 | 2.81 ± 0.02 | 1.02 ± 0.02 |  |
| CN[Si@H](C)[C@H]1C=NC1 | 3.28 ± 0.02 | 0.00 ± 0.03 |  |

# CC1NC(=C=O)C1=S

| product | barrier (eV) | reaction energy (eV) | kind |
|---|---|---|---|
| C[C@]12NC(=C=O)[C@H]1S2 | 2.10 ± 0.02 | 0.45 ± 0.03 |  |
| CC=N.O=C=C=C=S | 2.44 ± 0.09 | -0.15 ± 0.02 | retro-[2+2] cycloaddition |

# C/C=C(\C#CC(=N)C=O)CC

| product | barrier (eV) | reaction energy (eV) | kind |
|---|---|---|---|
| C=CC(=C=CC(=N)C=O)CC | 2.11 ± 0.03 | 0.00 ± 0.03 | [1,5] hydrogen shift |
| CCC1=C=C2O[C@H](C2=N)[C@@H]1C | 4.07 ± 0.09 | 2.67 ± 0.03 |  |

# CCCC#CCCC

| product | barrier (eV) | reaction energy (eV) | kind |
|---|---|---|---|
| C=C.C=C=CCCC | 2.69 ± 0.02 | 1.28 ± 0.02 | loss of ethylene |